Computed reactions and their energies (gas phase, electronic energies; reactants and products apart; closed-shell steps only; machine-learned potential, ±0.03 eV)

reactant: CCC(N)[NH:2][SH:3].NC(N)[CH3:1]
product: CCC(N)[NH2:2].NC(N)[CH2:1][SH:3]
bonds: broken C1–H4, N2–S3; formed C1–S3, H4–N2
reaction energy: -0.45 eV

reactant: CC[CH:2](N)[NH:3]S.C[CH:1](N)N
product: CC[CH:2](N)[C:1](C)(N)N.S[NH2:3]
bonds: broken C1–H4, C2–N3; formed C1–C2, H4–N3
reaction energy: -0.18 eV